Computed reactions, easiest found (gas phase, electronic energies; products apart; ±0.8 kcal/mol)

product, barrier, reaction energy (kcal/mol)

Start: CC[C@@](O)(O[C@@H](C)N)C(=S)Cl
CC(N)O.CCC(=O)C(=S)Cl	46.7	+12.3
CC=N.CCC(O)(O)C(=S)Cl	47.1	+15.6

Start: CN(C)c1ccc(Br)o1
C[N+](C)=C=C/C=C(\[O-])Br	30.2	+26.6  (ring opening)
CN(C)C(=O)C=C=CBr	74.7	+12.1
CN1C[C@@]12C=C[C@@H](Br)O2	82.8	+18.5
CN(C)C(=O)CC#CBr	93.2	+18.1

Start: C#C[C@@](F)(C(C)=S)[C@@H](O)SC
C#C/C(F)=C(\C)S.CSC=O	29.8	+3.6
C#CC(F)(C=O)C(C)=S.CS	48.9	+18.7  (loss of methanethiol)
C#C[C@@](F)(C(=C)S)[C@@H](O)SC	62.2	+5.5  ([1,3] hydrogen shift)
C#C/C(C(C)=S)=C(/O)SC.F	68.7	-15.1  (loss of hydrogen fluoride)
C=C=C(F)C(O)SC.C=C=S	71.0	+28.4
C=C1O[C@@H](SC)[C@]1(F)C(C)=S	82.4	-10.3